Computed reactions, easiest found (gas phase, no zero-point energy; reactants and products apart; from a machine-learned potential)

Start: BrCCC1=CC1.N=C1OCC1O

| product | barrier (kcal/mol) | reaction energy (kcal/mol) |
|---|---|---|
| N=C1OC[C@@H]1O[C@@H]1C[C@H]1CCBr | 50.9 ± 0.8 | -39.2 ± 0.8 |

Start: CC1=C(Cl)C(F)N1

| product | barrier (kcal/mol) | reaction energy (kcal/mol) |
|---|---|---|
| CC(=N)/C(Cl)=C/F | 32.2 ± 0.5 | -14.0 ± 0.5 |
| CC1(F)NC=C1Cl | 63.3 ± 0.5 | 0.7 ± 0.5 |
| CC1=C(Cl)C=N1.F | 65.3 ± 0.5 | 41.5 ± 0.5 |
| C[C@@H]1N2[C@@H](F)[C@@]12Cl | 73.5 ± 0.5 | 20.1 ± 0.5 |
| C/C(Cl)=C1\NC1F | 84.5 ± 0.5 | 12.4 ± 0.5 |

Start: FC(=C=S)N1COCS1

| product | barrier (kcal/mol) | reaction energy (kcal/mol) |
|---|---|---|
| FC1=NCOCSC1=S | 30.5 ± 2.1 | -33.4 ± 0.6 |
| C=S.FC1=NCOC1=S | 31.6 ± 0.6 | -22.1 ± 0.7 |
| F/C(C=S)=N/COC=S | 32.2 ± 2.1 | -23.9 ± 0.7 |
| C=[N+]1SCOC([S-])=C1F | 38.0 ± 0.7 | 1.1 ± 0.6 |